Calculated barriers (gas phase, no zero-point energy; ±0.6 kcal/mol)

reaction, barrier (kcal/mol)
CC1(C)CO/C1=N\CF>>C=C(C)C.O=C=NCF  53.8
CC1(C)CO/C1=N\CF>>C=O.CC(C)=C=NCF  60.5